Loss of water, calculated reaction energy (gas phase, no zero-point energy; products apart; closed-shell steps only; from a machine-learned potential, ±2 kJ/mol)

(reaction energy; kJ/mol)
C=C(Cl)C(=C)C(O)S>>C=C(Cl)C(=C)C=S.O  39
CNC(N)(N)O>>CN=C(N)N.O  12
CC1=NCCC(O)CO1>>CC1=NCCC=CO1.O  47
C/C(=C/CS)NO>>CC(=N)C1CS1.O  -123
C[C@@H]1C(=S)NC[C@H]1O>>CC1=CCNC1=S.O  25
CC/N=C/C(C)(C)O>>C/C=N\C=C(C)C.O  63